Isomers, calculated energies in kcal/mol (gas phase, no zero-point energy; best shapes found)

C=C(F)CC(C=O)OC(C)=O < C=C(F)CO/C=C\OC(C)=O < C=C(F)[CH-]/[O+]=C\COC(C)=O
0.0, 21.7 ± 0.8, 58.5 ± 2.1

---

C=C(CCC=O)c1ccncc1 < c1cc([C@@]23CO[C@@H](C2)C3)ccn1 < C=COCC(=C)c1ccncc1 < C=C1CO[C@H]2C[C@@H]3C=N[C@H]2C=C13
0.0, 14.2 ± 0.8, 18.2 ± 0.8, 56.2 ± 0.8

---

C/C(=C\C=O)CC#N < N#CCC1C=COC1 < N#CCC/C=C\C=O < C=CC(C=O)CC#N < N=C=CC1C=COC1 < C1=C[C@H]2COC[C@H]2N=1 < N#CC[C-]1C=C[OH+]C1
0.0, 1.8 ± 0.6, 1.9 ± 0.6, 4.3 ± 0.6, 29.3 ± 0.6, 77.0 ± 2.1, 77.6 ± 0.6

---

C[C@@H]1S[C@@]1(Br)C(=N)OBC#N < C[C@H]1[N+]#C[BH2-]OC2=NS[C@@]21Br < C[C@H]1N=C=[BH-]O[C@@H]2N=[S+][C@]12Br
0.0, 51.1 ± 0.8, 79.3 ± 2.1